Computed barriers and reaction energies (gas phase, no zero-point energy; reactants and products apart; closed-shell steps only; from a machine-learned potential)

CC/C(=C/C#[N:1])[CH2:2]Cl → CC/C(C=C=[NH:1])=[CH:2]\Cl ([1,5] hydrogen shift): broken C2–H3; formed N1–H3; energy change 101 ± 2 kJ/mol, Ea = 267 ± 2 kJ/mol

CC/[C:1](=[CH:2]/C#N)[CH2:3][Cl:4] → CC[C@@:1]1([Cl:4])[C@H:2](C#N)[CH2:3]1 (rearrangement): broken C3–Cl4; formed C1–Cl4, C2–C3; energy change 39 ± 2 kJ/mol, Ea = 271 ± 9 kJ/mol

CC/C(=C/C#[N:1])[CH2:2][Cl:3] → CCC(C=C=[N:1][Cl:3])=[CH2:2] ([1,5] shift of a group): broken C2–Cl3; formed N1–Cl3; energy change 207 ± 2 kJ/mol, Ea = 279 ± 9 kJ/mol

CC/C(=C/C#[N:1])[CH2:2]Cl → CC/C(C=C=[NH:1])=[CH:2]/Cl ([1,5] hydrogen shift): broken C2–H3; formed N1–H3; energy change 100 ± 2 kJ/mol, Ea = 300 ± 2 kJ/mol

ClC/[C:2](=C\C#[N:3])C[CH3:1] → ClC[C:2]1(C=C=[NH:3])C[CH2:1]1 (rearrangement): broken C1–H4; formed C1–C2, N3–H4; energy change 141 ± 2 kJ/mol, Ea = 399 ± 2 kJ/mol

CC/C(CCl)=[CH:1]/C#[N:2] → CCC(CCl)=[C:1]=C=[NH:2] (rearrangement): broken C1–H3; formed N2–H3; energy change 162 ± 2 kJ/mol, Ea = 454 ± 2 kJ/mol

CC(=[NH:3])[CH:4](P)S.COB[CH:2]=[CH2:1] → COB[CH:2]([CH3:1])[NH:3]/C(C)=[C:4](/P)S (addition): broken C4–H5; formed C1–H5, C2–N3; energy change -76 ± 3 kJ/mol, Ea = 144 ± 3 kJ/mol

CC(=N)C(P)[SH:3].COB[CH:2]=[CH2:1] → COB[CH2:2][CH2:1][S:3]C(P)C(C)=N (addition): broken S3–H4; formed C1–S3, C2–H4; energy change -84 ± 3 kJ/mol, Ea = 185 ± 3 kJ/mol

COC(=O)[C:2]1([CH3:1])C[NH+:3]1C(C)=[O:4] → COC(=O)[CH:2]1C[NH+:3]=C(C)[O:4][CH2:1]1 (rearrangement): broken C1–H5, C2–N3; formed C1–O4, C2–H5; energy change -121 ± 3 kJ/mol, Ea = 132 ± 3 kJ/mol

COC(=O)C1(C)[CH2:1][NH+:2]1C(C)=[O:3] → COC(=O)C1(C)[CH2:1][O:3]C(C)=[NH+:2]1 ([1,3] shift of a group): broken C1–N2; formed C1–O3; energy change -111 ± 3 kJ/mol, Ea = 145 ± 3 kJ/mol

COC([C:1]1(C)[NH+](C(C)=O)[CH2:2]1)=[O:3] → COC1=[C:1](C)[NH+](C(C)=O)[CH2:2][O:3]1 ([1,3] shift of a group): broken C1–C2; formed C2–O3; energy change 83 ± 3 kJ/mol, Ea = 329 ± 9 kJ/mol

Br[C@@]12S[C@@H]1[C:2]2=[CH2:1].O[C:3]1=CN=[N:4]C1 → O[C@:3]12C=N[N:4](C1)[C@@:2]1([C@H]3S[C@]31Br)[CH2:1]2 ([4+2] cycloaddition): formed C1–C3, C2–N4; energy change -127 ± 4 kJ/mol, Ea = 86 ± 4 kJ/mol

Br[C@@]12S[C@@H]1[C:2]2=[CH2:1].O[C:3]1=CN=[N:4]C1 → O[C@@:3]12C=N[N:4](C1)[C@:2]1([C@H]3S[C@]31Br)[CH2:1]2 ([4+2] cycloaddition): formed C1–C3, C2–N4; energy change -119 ± 4 kJ/mol, Ea = 89 ± 4 kJ/mol

Br[C@@]12S[C@@H]1[C:2]2=[CH2:1].O[C:3]1=CN=[N:4]C1 → O[C@@:3]12C=N[N:4](C1)[CH2:1][C@:2]21[C@H]2S[C@]21Br ([4+2] cycloaddition): formed C1–N4, C2–C3; energy change -124 ± 4 kJ/mol, Ea = 104 ± 4 kJ/mol

Br[C@]12S[C@H]1[C:2]2=[CH2:1].C1N=N[CH:4]=C1[OH:3] → Br[C@]12S[C@H]1[C@@H:2]2[CH2:1][C@@H:4]1N=NCC1=[O:3] (addition): broken O3–H5; formed C1–C4, C2–H5; energy change -168 ± 4 kJ/mol, Ea = 115 ± 4 kJ/mol

Br[C@]12S[C@H]1[C:2]2=[CH2:1].C1N=N[CH:4]=C1[OH:3] → Br[C@]12S[C@H]1[C@H:2]2[CH2:1][C@H:4]1N=NCC1=[O:3] (addition): broken O3–H5; formed C1–C4, C2–H5; energy change -169 ± 4 kJ/mol, Ea = 121 ± 4 kJ/mol

C=C1[C@@H]2[S:1][C@:2]12Br.O[C:3]1=CN=[N:4]C1 → C=C1[C@@H]2[S:1][C@:3]3(O)C=N[N:4](C3)[C@:2]12Br (two become one): broken S1–C2; formed S1–C3, C2–N4; energy change -173 ± 4 kJ/mol, Ea = 139 ± 9 kJ/mol

CC[C@:1](C)([S:2]C)[C@@H:3](C)[SiH3] → CC/[C:1](C)=[C:3](/C)[SiH3].C[SH:2] (loss of methanethiol): broken C1–S2, C3–H4; formed S2–H4; energy change 81 ± 3 kJ/mol, Ea = 269 ± 3 kJ/mol

C[C@@H]([SiH3])[C@:2](C)([CH2:1]C)[S:3]C → CC([SiH3])/[C:2](C)=[CH:1]\C.C[SH:3] (loss of methanethiol): broken C1–H4, C2–S3; formed S3–H4; energy change 81 ± 3 kJ/mol, Ea = 294 ± 3 kJ/mol

CC[C@@:1](SC)([CH3:2])[C@@H:3](C)[SiH3] → CC[C:1](SC)=[CH2:2].C[CH2:3][SiH3] (fragmentation): broken C1–C3, C2–H4; formed C3–H4; energy change 77 ± 3 kJ/mol, Ea = 441 ± 9 kJ/mol

CC[C@:1](C)(SC)[C@@H:2](C)[SiH3:3] → CC[C:1](C)(SC)[SiH2:3][CH2:2]C (rearrangement): broken C1–C2, Si3–H4; formed C1–Si3, C2–H4; energy change -33 ± 3 kJ/mol, Ea = 445 ± 9 kJ/mol

CS[C@@:2](C)([CH2:1]C)[C@@H:3](C)[SiH3] → CS/[C:2](C)=[C:3](\C)[SiH3].C[CH3:1] (loss of ethane): broken C1–C2, C3–H4; formed C1–H4; energy change 80 ± 3 kJ/mol, Ea = 456 ± 3 kJ/mol

CC[C@@](SC)([CH3:1])[C@@H:2](C)[SiH3:3] → CCC(SC)([CH2:1][SiH3:3])[CH2:2]C (rearrangement): broken C1–H4, C2–Si3; formed C1–Si3, C2–H4; energy change -10 ± 3 kJ/mol, Ea = 457 ± 3 kJ/mol

CCC[S:1][NH2:2].C[SiH:3](C)CN → CCC[SH:1].C[Si:3](C)(CN)[NH2:2] (exchange): broken S1–N2, Si3–H4; formed S1–H4, N2–Si3; energy change -144 ± 3 kJ/mol, Ea = 234 ± 3 kJ/mol

CC[CH2:1][S:2]N.C[SiH](CN)[CH3:3] → CC[CH2:1][CH2:3][SiH](C)CN.N[SH:2] (exchange): broken C1–S2, C3–H4; formed C1–C3, S2–H4; energy change 22 ± 3 kJ/mol, Ea = 396 ± 9 kJ/mol

O=[C:4]=C[O:3][S:2][CH3:1] → O=[CH:4]C=[O:3].[CH2:1]=[S:2] (fragmentation): broken C1–H5, S2–O3; formed C4–H5; energy change -17 ± 2 kJ/mol, Ea = 135 ± 2 kJ/mol

C[C@@H]1OC[C@H:1]2C1=C[CH2:2]2 → CC1OC[CH:1]=C1C=[CH2:2] (ring opening): broken C1–C2; energy change -97 ± 1 kJ/mol, Ea = 117 ± 1 kJ/mol

C[C@H:1]1C2=[CH:4]C[C@H]2[CH2:3][O:2]1 → C/[CH:1]=C1/C([CH:3]=[O:2])C[CH2:4]1 (rearrangement): broken C1–O2, C3–H5; formed C4–H5; energy change -70 ± 1 kJ/mol, Ea = 250 ± 9 kJ/mol

C1=C2[C@@H](C1)C[O:3][C@H:2]2[CH3:1] → C1=C([CH:2]=[CH2:1])C(C[OH:3])C1 (rearrangement): broken C1–H4, C2–O3; formed O3–H4; energy change -24 ± 1 kJ/mol, Ea = 261 ± 1 kJ/mol

C[C@H]1C2=CC[C@H:2]2C[O:1]1 → CC1C2=[C:2](C[CH-]2)C[OH+:1]1 (hydrogen shift): broken C2–H3; formed O1–H3; energy change 362 ± 2 kJ/mol, Ea = 368 ± 1 kJ/mol